Partners for C#CC(C)Br: lowest computed barriers found (gas phase, electronic energies; reactants and products apart; machine-learned potential, ±0.5 kcal/mol)

barrier and reaction energy in kcal/mol
dimethylborane → CB(C)/C=C/C(C)Br   3.6   -52.5
nitrone → CC(Br)C1=CCN(C)O1   12.6   -49.4
hydroxyborane → CC(Br)/C=C/BO   15.1   -52.8
methyl vinyl ether → COCCC=C=C(C)Br   31.4   -23.7
hydrogen bromide → C=C(Br)C(C)Br   33.2   -33.8
silane → C=C=CC.[SiH3]Br   34.5   -35.6
phenol → C[C@H](Br)C1=C[C@H]2C=C[C@@H]1C=C2O   37.0   -9.1
methanol → C=C(OC)C(C)Br   44.5   -37.1